Reactions found by calculation (electronic energies, gas phase; reactants and products apart; closed-shell steps only)

reactant: C[SiH:1]1CCC1.OCC(O)[CH:3]=[O:2]
product: C[Si:1]1([O:2][CH2:3]C(O)CO)CCC1
bonds: broken Si1–H4; formed Si1–O2, H4–C3
barrier: 28 ± 1 kcal/mol
reaction energy: -45 ± 1 kcal/mol

reactant: CP(Cl)[N:1]1[O:2][CH:3]1[Br:4]
product: CP(Cl)[N:1]([CH:3]=[O:2])[Br:4]
bonds: broken N1–O2, C3–Br4; formed N1–Br4
barrier: 24 ± 2 kcal/mol
reaction energy: -43 ± 1 kcal/mol

reactant: Cl[P:2]([CH3:1])[N:3]1[O:4][CH:5]1Br
product: Br[CH:5]=[O:4].Cl/[P:2]=[N:3]\[CH3:1]
bonds: broken C1–P2, N3–O4, N3–C5; formed C1–N3
barrier: 41 ± 1 kcal/mol
reaction energy: -26 ± 1 kcal/mol

reactant: C[C@@H]1CC[C@H:2]([CH3:1])[C@:3]1(C)C=[O:4]
product: CC(CC[CH:2]=[CH2:1])/[C:3](C)=C/[OH:4]
bonds: broken C1–H5, C2–C3; formed O4–H5
barrier: 57 ± 1 kcal/mol
reaction energy: 26 ± 1 kcal/mol